Computed barriers and reaction energies (electronic energies, gas phase; reactants and products apart; closed-shell steps only)

C[S+](C)[CH2-:2].N#C/C=[CH:1]\C=O>>C[S+](C)[CH2:2][CH:1](C=O)[CH-]C#N
formed C1-C2
barrier 5.1 ± 0.7 kcal/mol   reaction energy -16.2 ± 0.7 kcal/mol

---

CCOCC[CH2:1][C:2](=O)[S:3]C>>CCOCC[CH:1]=[C:2]=O.C[SH:3]
broken C1-H4, C2-S3; formed S3-H4
barrier 68.8 ± 0.7 kcal/mol   reaction energy 36.7 ± 0.7 kcal/mol

CSC(=O)CCC[O:3][CH2:2][CH3:1]>>CSC(=O)CCC[OH:3].[CH2:1]=[CH2:2]
broken C1-H4, C2-O3; formed O3-H4
barrier 74.0 ± 0.7 kcal/mol   reaction energy 17.9 ± 0.7 kcal/mol

CCO[CH2:1]CC[C:2](SC)=[O:3]>>CCO[C@H:1]1CC[C@H:2](SC)[O:3]1
broken C1-H4; formed C1-O3, C2-H4
barrier 80.5 ± 0.7 kcal/mol   reaction energy 5.5 ± 0.7 kcal/mol

CSC(=O)CC[CH2:3][O:2][CH2:1]C>>CSC(=O)CC[CH3:3].C[CH:1]=[O:2]
broken C1-H4, O2-C3; formed C3-H4
barrier 89.3 ± 2.1 kcal/mol   reaction energy 3.0 ± 0.7 kcal/mol

CCOCCC[C:1](=O)[S:2][CH3:3]>>CCOCCC[CH:1]=O.[S:2]=[CH2:3]
broken C1-S2, C3-H4; formed C1-H4
barrier 122.6 ± 0.7 kcal/mol   reaction energy 39.4 ± 0.7 kcal/mol

---

CC(C)C1=[C:1](F)C[CH2:2][S:3]1>>CC(C)C([C:1]1(F)C[CH2:2]1)=[S:3]
broken C2-S3; formed C1-C2
barrier 64.5 ± 2.1 kcal/mol   reaction energy 20.4 ± 0.6 kcal/mol

CC(C)C1=C(F)[CH2:1][CH2:2][S:3]1>>CC(C)C(/C(F)=[CH:1]\[CH3:2])=[S:3]
broken C1-H4, C2-S3; formed C2-H4
barrier 75.5 ± 0.6 kcal/mol   reaction energy 14.2 ± 0.6 kcal/mol

CC(C)C1=[C:1](F)[CH2:2][CH2:3][S:4]1>>CC(C)C([CH:1](F)[CH:2]=[CH2:3])=[S:4]
broken C2-H5, C3-S4; formed C1-H5
barrier 77.7 ± 0.7 kcal/mol   reaction energy 18.3 ± 0.6 kcal/mol

C[CH:1](C)[C:2]1=C(F)CC[S:3]1>>C[C:1](C)=[C:2]=C(F)CC[SH:3]
broken C1-H4, C2-S3; formed S3-H4
barrier 93.3 ± 0.7 kcal/mol   reaction energy 29.7 ± 0.6 kcal/mol

CC(C)C1=[C:1]([F:2])[CH2:3]CS1>>CC(C)C1=[C:1]=[CH:3]CS1.[FH:2]
broken C1-F2, C3-H4; formed F2-H4
barrier 100.8 ± 0.7 kcal/mol   reaction energy 61.1 ± 0.7 kcal/mol

---

CC=C=[C:1]=C(OC)[NH2:2]>>CC=C=[CH:1]C(OC)=[NH:2]
broken N2-H3; formed C1-H3
barrier 47.4 ± 0.6 kcal/mol   reaction energy -19.0 ± 0.6 kcal/mol

CC=[C:1]=C=[C:2](N)[O:3][CH3:4]>>C/C=[CH:1]/C#[C:2]N.[O:3]=[CH2:4]
broken C2-O3, C4-H5; formed C1-H5
barrier 51.3 ± 0.6 kcal/mol   reaction energy 12.4 ± 0.6 kcal/mol

CC=C=C=[C:1]([NH2:2])[O:3]C>>CC=C=C=[C:1]=[NH:2].C[OH:3]
broken C1-O3, N2-H4; formed O3-H4
barrier 60.5 ± 0.6 kcal/mol   reaction energy 26.1 ± 0.6 kcal/mol

CO[C:2](N)=C=C=C[CH3:1]>>CO[CH:2](N)C#CC=[CH2:1]
broken C1-H3; formed C2-H3
barrier 70.5 ± 0.6 kcal/mol   reaction energy 0.6 ± 0.6 kcal/mol

---

CC(/C=C/[C:2](C)(Cl)[SiH2:3]Cl)=[N:1]\C>>C/C(=C/C=[C:2](\C)Cl)[N:1](C)[SiH2:3]Cl
broken C2-Si3; formed N1-Si3
barrier 38.5 ± 0.8 kcal/mol   reaction energy -13.6 ± 0.8 kcal/mol

CC(/C=[CH:2]/C(C)(Cl)[SiH2]Cl)=[N:1]\C>>CC1=C[C@H:2]([C@@](C)(Cl)[SiH2]Cl)[N:1]1C
formed N1-C2
barrier 40.1 ± 0.8 kcal/mol   reaction energy 12.6 ± 0.8 kcal/mol

C/N=C(C)/C=C/[C:1](C)([Cl:2])[SiH2:3]Cl>>C/N=C(C)/C=C/[CH:1](C)[SiH:3](Cl)[Cl:2]
broken C1-Cl2, Si3-H4; formed C1-H4, Cl2-Si3
barrier 42.5 ± 0.8 kcal/mol   reaction energy -38.7 ± 0.8 kcal/mol

CC(=[N:1]\C)/[CH:2]=C/C(C)(Cl)[SiH2]Cl>>CC([NH:1]C)=[C:2]=CC(C)(Cl)[SiH2]Cl
broken C2-H3; formed N1-H3
barrier 65.4 ± 0.8 kcal/mol   reaction energy 18.0 ± 0.8 kcal/mol

CC(/C=[CH:2]/C(C)(Cl)[SiH2:3]Cl)=[N:1]\C>>CC1=C[CH2:2][C@](C)(Cl)[Si@@H:3](Cl)[N:1]1C
broken Si3-H4; formed N1-Si3, C2-H4
barrier 70.3 ± 0.8 kcal/mol   reaction energy -38.2 ± 0.8 kcal/mol

---

CC[C@:2](C)(C=[CH2:1])[C@H:3](F)[CH3:4]>>CC/[C:2](C)=C/[CH3:1].F[CH:3]=[CH2:4]
broken C2-C3, C4-H5; formed C1-H5
barrier 64.3 ± 0.6 kcal/mol   reaction energy 25.6 ± 0.6 kcal/mol

C=[CH:1][C@@:2](CC)([C@@H](C)F)[CH3:3]>>C=[CH2:1].CC[C:2](C(C)F)=[CH2:3]
broken C1-C2, C3-H4; formed C1-H4
barrier 115.7 ± 0.7 kcal/mol   reaction energy 25.4 ± 0.6 kcal/mol